Computed reactions, easiest found (gas phase, no zero-point energy; products apart; closed-shell steps only; machine-learned potential)

COC1=CCC1(O)F

| product | reaction energy (eV) | barrier (eV) |
|---|---|---|
| COC1=CCC1=O.F | 0.25 ± 0.02 | 1.77 ± 0.02 |
| C=C/C(OC)=C(\O)F | 0.24 ± 0.02 | 1.91 ± 0.03 |
| CO[C@]12CC[C@@]1(F)O2 | 0.77 ± 0.02 | 2.81 ± 0.03 |
| CO/C=C/CC(=O)F | -1.05 ± 0.02 | 3.08 ± 0.03 |
| C/C=C(/OC)C(=O)F | -0.97 ± 0.02 | 3.22 ± 0.02 |

* * *

C=C(Br)C(C)SC(N)=O

| product | reaction energy (eV) | barrier (eV) |
|---|---|---|
| C/C=C(\Br)COC(N)=S | 0.50 ± 0.03 | 1.80 ± 0.03 |
| C=CC(=C)Br.NC(O)=S | 1.07 ± 0.03 | 2.17 ± 0.03 |
| C=C(Br)C(C)S.N=C=O | 0.84 ± 0.03 | 2.28 ± 0.03 |
| C=C(Br)C(C)SC(=N)O | 0.73 ± 0.03 | 2.31 ± 0.03 |
| C[C@H]1SC(=N)O[C@@]1(C)Br | 0.08 ± 0.03 | 2.78 ± 0.03 |
| C=CC(=C)Br.NC(=O)S | 1.03 ± 0.03 | 2.91 ± 0.09 |
| C[C@H]1SC(=O)N[C@@]1(C)Br | -0.67 ± 0.03 | 2.93 ± 0.03 |
| Br.C#CC(C)SC(N)=O | 1.52 ± 0.03 | 3.07 ± 0.03 |
| C[C@H]1SC(=N)OC[C@@H]1Br | 0.43 ± 0.03 | 3.42 ± 0.03 |

* * *

CC(C)CSC(C)C

| product | reaction energy (eV) | barrier (eV) |
|---|---|---|
| C=CC.CC(C)CS | 1.05 ± 0.02 | 3.15 ± 0.02 |
| CC(C)=CS.CCC | 0.88 ± 0.02 | 3.68 ± 0.09 |

* * *

O[C@]1(F)C2=CO[C@H]1CO2

| product | reaction energy (eV) | barrier (eV) |
|---|---|---|
| F.O=C1C2=COC1CO2 | 0.51 ± 0.09 | 2.06 ± 0.09 |

* * *

CNN(C)C(Cl)C(C)C

| product | reaction energy (eV) | barrier (eV) |
|---|---|---|
| CNN(C)C=C(C)C.Cl | 1.02 ± 0.03 | 1.33 ± 0.03 |
| C=N.CNC(Cl)C(C)C | -0.08 ± 0.03 | 3.32 ± 0.03 |

* * *

CN(S)[C@H]1CO[C@](C)(Br)C1=O

| product | reaction energy (eV) | barrier (eV) |
|---|---|---|
| Br.C=C1OCC(N(C)S)C1=O | 0.99 ± 0.03 | 1.83 ± 0.03 |
| CC(=O)C(=O)C(CBr)N(C)S | 0.12 ± 0.03 | 2.50 ± 0.04 |
| CC1(Br)OC=CC1=O.CNS | 0.51 ± 0.03 | 3.13 ± 0.03 |
| CN(S)C1=C(O)C(C)(Br)OC1 | 0.19 ± 0.03 | 3.30 ± 0.03 |
| C=C(Br)C(=O)C(CO)N(C)S | 0.64 ± 0.03 | 3.50 ± 0.03 |